[3,3] sigmatropic shift, calculated barrier and reaction energy (gas phase, electronic energies; closed-shell steps only; machine-learned potential)

(barrier, reaction energy; kJ/mol)
- C/C=C(\O)OC1(O)C=C1 → C[C@H](C(=O)O)[C@H]1C=C1O: 83 ± 2, -136 ± 2
- C/C=C(\O)OC1(O)C=C1 → C[C@H](C(=O)O)[C@@H]1C=C1O: 103 ± 2, -133 ± 2
- C=CNN(C)C=C → C/N=C/CCC=N: 128 ± 2, -128 ± 2
- CCN(C=N)C(C)(Cl)C=S → CC/N=C/NS/C=C(\C)Cl: 142 ± 3, 22 ± 3
- C=NOS/C(CC)=N\C → CCC(=S)N(C)CN=O: 172 ± 3, -34 ± 3
- C#CCN(N)/C(P)=C(\C)N → C=C=CC(C)(N)/C(P)=N\N: 173 ± 3, -46 ± 3
- C=CC(C)C(C)(C)/N=C/C → C/C=C/CC(C)N=C(C)C: 179 ± 3, -16 ± 3
- C/C=[N+]1\[BH2-][C@H](N)[C@H]1N=C=O → C[C@H](OC#N)[N+]1=C[C@@H](N)[BH2-]1: 196 ± 3, 131 ± 3
- C=C(C)O[C@]1(C)C=N[C@@H]1C → CC(=O)CN1C=C(C)C1C: 215 ± 3, -24 ± 3
- C=C1C(C)=CCC1C=O → C=CC1(C)OC=CC1=C: 263 ± 2, 68 ± 2